Calculated reactions, lowest barriers found (gas phase, no zero-point energy; relative to separate molecules; products in contact)

{"reactant": "BrC1C=CP1.CC1=NSOC1", "reactions_ev": [{"product": "BrC1C=C[P-]1.CC1CO[S+]=N1", "barrier": 1.18, "reaction_energy": 1.03, "error": 0.09, "type": "hydrogen transfer between molecules"}, {"product": "C[C@@]1([C@@H]2C=P[C@H]2Br)COSN1", "barrier": 1.2, "reaction_energy": -0.78, "error": 0.03, "type": "addition"}, {"product": "CC1=COSN1[C@@H]1C[C@@H](Br)P1", "barrier": 1.81, "reaction_energy": -0.41, "error": 0.03, "type": "addition"}, {"product": "C[C@@H]1COSN1P1C=C[C@H]1Br", "barrier": 2.2, "reaction_energy": -0.99, "error": 0.03, "type": "addition"}]}